Computed reactant, transition state and product (gas phase, no zero-point energy; ±0.02 eV)

C=CC(Cl)OCP → ClC1CCPCO1

15
reactant, positions in Å
C 1.54 1.55 -0.80
C 0.41 0.89 -1.05
C 0.26 -0.58 -1.26
Cl 1.84 -1.46 -1.10
O -0.70 -1.15 -0.43
C -0.51 -0.94 0.97
P -1.73 0.33 1.57
H 1.53 2.63 -0.67
H 2.49 1.04 -0.71
H -0.53 1.43 -1.13
H -0.07 -0.80 -2.27
H 0.50 -0.58 1.17
H -0.63 -1.90 1.45
H -2.82 -0.56 1.72
H -1.35 0.23 2.93

15
transition state, 2.01 eV above the reactant
C 0.52 1.38 0.17
C -0.01 0.74 -1.05
C 0.25 -0.68 -1.29
Cl 2.09 -1.10 -1.20
O -0.39 -1.57 -0.41
C -0.34 -1.17 0.93
P -0.78 0.60 1.19
H 0.46 2.46 0.17
H 1.50 1.04 0.51
H -0.21 1.35 -1.91
H -0.02 -1.00 -2.29
H 0.66 -1.32 1.35
H -1.04 -1.79 1.48
H -1.74 0.68 0.10
H -0.74 0.48 2.65

15
product, -1.15 eV relative to the reactant
C 0.22 1.34 0.26
C -0.13 0.75 -1.10
C 0.07 -0.76 -1.18
Cl 1.85 -1.13 -1.08
O -0.64 -1.49 -0.24
C -0.36 -1.18 1.13
P -0.89 0.55 1.52
H 0.04 2.41 0.25
H 1.27 1.17 0.49
H 0.47 1.21 -1.89
H -0.23 -1.14 -2.14
H 0.71 -1.34 1.32
H -0.93 -1.90 1.71
H -1.18 0.93 -1.33
H -0.06 0.71 2.66

Bond lengths, start to saddle to product (Å; atoms in order): P7–H14 1.41, 1.46, 2.89; C1–P7 4.22, 1.83, 1.85; C2–H14 4.51, 2.08, 1.09